Calculated reactions, lowest barriers found (gas phase, no zero-point energy; reactants and products apart; ±0.7 kcal/mol)

{
 "reactant": "CC1C(Br)=C1C#CN(C)N",
 "reactions_kcal_mol": [
  {
   "product": "C/C=C(\\Br)C#C[C]N(C)N",
   "barrier": 18,
   "reaction_energy": -15,
   "type": "ring opening"
  },
  {
   "product": "C/C=C(/Br)C#C[C]N(C)N",
   "barrier": 20,
   "reaction_energy": -15,
   "type": "ring opening"
  },
  {
   "product": "C=CC(Br)=C=C=CN(C)N",
   "barrier": 37,
   "reaction_energy": -31
  },
  {
   "product": "CC(=C=C1C=C1Br)N(C)N",
   "barrier": 98,
   "reaction_energy": 4,
   "type": "[1,5] shift of a group"
  }
 ]
}

---

{
 "reactant": "BO.CS(=O)(=O)C#N",
 "reactions_kcal_mol": [
  {
   "product": "C#N.CS(=O)OBO",
   "barrier": 19,
   "reaction_energy": -49
  },
  {
   "product": "CS(=O)(=O)/C=N/BO",
   "barrier": 19,
   "reaction_energy": -42,
   "type": "addition"
  },
  {
   "product": "B/N=C(/O)S(C)(=O)=O",
   "barrier": 29,
   "reaction_energy": -10
  },
  {
   "product": "CS(=O)(=O)C(=N)BO",
   "barrier": 35,
   "reaction_energy": -32,
   "type": "addition"
  },
  {
   "product": "BOS(C)(=O)(O)C#N",
   "barrier": 51,
   "reaction_energy": 48
  }
 ]
}

---

{
 "reactant": "N#Cc1cccs1.c1c[nH]cn1",
 "reactions_kcal_mol": [
  {
   "product": "C1=N[C@@H]2N[C@H]1N=C2c1cccs1",
   "barrier": 37,
   "reaction_energy": 19,
   "type": "[4+2] cycloaddition"
  },
  {
   "product": "N=C(c1cccs1)C1C=NC=N1",
   "barrier": 45,
   "reaction_energy": 6,
   "type": "addition"
  },
  {
   "product": "N#Cc1sccc1C1C=NCN1",
   "barrier": 59,
   "reaction_energy": 4,
   "type": "addition"
  },
  {
   "product": "C1=N[C@@H]2NC=N[C@@H]2[C@H]2C=CSC=12",
   "barrier": 59,
   "reaction_energy": 49,
   "type": "[4+2] cycloaddition"
  }
 ]
}